Easiest reactions found, calculated (gas phase, no zero-point energy; relative to separate molecules; closed-shell steps only; ±3 kJ/mol)

O=C/C(S)=N\O.ONCOP

| product | reaction energy (kJ/mol) | barrier (kJ/mol) | kind |
|---|---|---|---|
| O/N=C(/S)C(O)ONCOP | -41 | 168 | addition |